Isomers, calculated energies in kJ/mol (gas phase, no zero-point energy; best shapes found; machine-learned potential, ±3 kJ/mol)

| isomer | energy |
|---|---|
| CC1NC=C(C(=O)F)O1 | 0 |
| C/C=[NH+]\C=C(/[O-])C(=O)F | 43 |
| CC1N=C/C(=C(/O)F)O1 | 54 |

| isomer | energy |
|---|---|
| N#CC(=N)CC(Cl)=C=O | 0 |
| C=C(C#N)NC(Cl)=C=O | 22 |
| C/N=C(/C#N)OC#CCl | 192 |
| O=C=C(Cl)N=C=C1CN1 | 246 |
| N#CC1(OC#CCl)CN1 | 251 |

| isomer | energy |
|---|---|
| O=C=C/C(CF)=C(/CO)N=O | 0 |
| O=C=C=C(CF)/C(CO)=N\O | 18 |
| O=CC1=C(CF)C1(CO)N=O | 147 |

| isomer | energy |
|---|---|
| C=CC#CCNC | 0 |
| CC=C=C=CNC | 5 |
| C=C/C=C1\CN1C | 15 |
| CC=C=C1CN1C | 80 |
| C[NH+]1C[C-]=C=CC1 | 273 |